Easiest reactions found, calculated (electronic energies, gas phase; products apart; closed-shell steps only; machine-learned potential)

CN[C@@H](N)[C@@H](C)CCOC
  C/N=C/C(C)CCOC.N   barrier 60.2 ± 0.7 kcal/mol; ΔE = +9.0 ± 0.7 kcal/mol
  C=O.CC[C@H](C)[C@H](N)NC   barrier 88.8 ± 2.1 kcal/mol; ΔE = +9.6 ± 0.7 kcal/mol